Computed reactions, easiest found (electronic energies, gas phase; relative to separate molecules; closed-shell steps only; from a machine-learned potential, ±0.8 kcal/mol)

C#CC(=N)C=O.OC1NN1

| product | barrier (kcal/mol) | reaction energy (kcal/mol) | kind |
|---|---|---|---|
| NC(=C=COC1NN1)C=O | 41.9 | -16.1 | addition |
| N=C(C=O)/C=C/OC1NN1 | 57.7 | -33.4 | addition |

* * *

BrC1=CONC1.CC=C=C=CO

| product | barrier (kcal/mol) | reaction energy (kcal/mol) | kind |
|---|---|---|---|
| CC=C=C(C=O)[C@H]1ONC[C@@H]1Br | 26.7 | -48.2 | addition |
| C[C@H]1C#C[C@@H](O)[C@@H]2ONC[C@]12Br | 34.1 | -12.2 | [4+2] cycloaddition |